Loss of acetone: 4 computed examples (electronic energies, gas phase; products apart; closed-shell steps only; machine-learned potential, ±0.6 kcal/mol)

(barrier, reaction energy; kcal/mol)
C=NC(=N)OC(=C)C → C=NC#N.CC(C)=O: 37, +2
CC(P)OC(C)(C)O → CC(C)=O.CC(O)P: 44, +10
C=CC(=C=S)NC(C)(C)O → C=CC(N)=C=S.CC(C)=O: 47, +10
CC(=O)CP(N)O → CC(C)=O.NP=O: 60, +8